Computed activation energies (electronic energies, gas phase; ±0.03 eV)

**C=NS/C(=C/NC)NC**

| product | barrier (eV) | kind |
|---|---|---|
| C#N.CNCC(=S)NC | 1.40 | loss of hydrogen cyanide |